Isomers by computed energy, kcal/mol (gas phase, no zero-point energy; best shapes found; ±0.6 kcal/mol)

isomer,energy
CC1=C(Br)[C@@](F)([C@H](N)F)CC1,0.0
C=C/C(C)=C(/Br)[C@@H](F)[C@@H](N)F,23.3
CC/C(C)=C(Br)/C(F)=C(/N)F,25.4
CC1(/C(Br)=C(\F)C(N)F)CC1,31.8
CC1([C@@H](Br)[C@@]2(F)N[C@@H]2F)CC1,43.9
CC1([C@@H](Br)[C@@]2(F)N[C@H]2F)CC1,45.0

---

isomer,energy
CC1=C2C(=O)CSC12,0.0
C=C1C(=C=O)C1SC,10.0
CC1=C2C(O)=CSC12,13.5
CC1C=C1C(=O)C=S,14.4
C=C1C=C1C(=O)CS,17.1
C=C1C2=C(O)CSC12,17.4
C[C@@]12OC3=C1[C@@H]2SC3,51.2